Loss of methylamine: 12 computed examples (gas phase, no zero-point energy; closed-shell steps only; machine-learned potential, ±0.03 eV)

barrier in eV
CNC(C)(O)C#CC(C)=O | CC(=O)C#CC(C)=O.CN | 1.68
CN[C@](C)(O)[C@H](O)C#CBr | CC(=O)C(O)C#CBr.CN | 1.94
C=N/C(O)=C\C(Cl)NC | C=NC(=O)/C=C/Cl.CN | 2.49
CC/C(C)=C(\C)SNC | C=C(CC)C(C)=S.CN | 2.11
CNC1N=CCO1 | CN.c1cocn1 | 2.18
NCOCON | CN.NOC=O | 2.83
C[C@H]1C[C@H]1[C@H](O)CN | CN.C[C@H]1C[C@H]1C=O | 4.15
CCC(C)(F)NC(=N)NC | CCC(C)(F)NC#N.CN | 2.92
CN[C@H](N)[C@](C)(OC)ON | CN.COC(C)(C=N)ON | 2.39
CC[C@](Cl)(Br)[C@@](C)(F)NC | C=C(F)C(Cl)(Br)CC.CN | 3.36
CCC(O)(S)NC | CCC(=O)S.CN | 1.63
CNC(C)C(F)=C=C(C)Br | C=CC(F)=C=C(C)Br.CN | 3.18